Easiest reactions found, calculated (gas phase, electronic energies; relative to the pair in contact; products in contact; machine-learned potential, ±0.6 kcal/mol)

**CN=C=S.O=P([O-])(O)O**
→ COP(=O)(O)O.N#C[S-]: barrier 28.5 kcal/mol, energy change 8.1 kcal/mol  (substitution at carbon)
→ C=NC(=O)[S-].O=[PH](O)O: barrier 83.8 kcal/mol, energy change 29.5 kcal/mol

* * *

**S=C=NCc1ccc(Cl)cc1.[F-]**
→ F.S=[C-]/N=C\c1ccc(Cl)cc1: barrier 2.3 kcal/mol, energy change -0.9 kcal/mol  (hydrogen transfer between molecules)
→ F/C([S-])=N\Cc1ccc(Cl)cc1: barrier 10.9 kcal/mol, energy change -7.3 kcal/mol  (addition)
→ FCc1ccc(Cl)cc1.N#C[S-]: barrier 19.1 kcal/mol, energy change -18.6 kcal/mol  (substitution at carbon)

* * *

**COc1ccc(CN=C=S)cc1.[F-]**
→ COc1ccc(C/N=C(\F)[S-])cc1: barrier 7.0 kcal/mol, energy change -7.6 kcal/mol  (addition)
→ COc1ccc(CF)cc1.N#C[S-]: barrier 18.8 kcal/mol, energy change -19.8 kcal/mol  (substitution at carbon)
→ COc1cc[c-]cc1.FCN=C=S: barrier 95.5 kcal/mol, energy change 59.8 kcal/mol  (substitution at carbon)

* * *

**OCCCN=C=S.[F-]**
→ OCCC/N=C(\F)[S-]: barrier 11.6 kcal/mol, energy change 0.2 kcal/mol  (addition)
→ N#C[S-].OCCCF: barrier 22.2 kcal/mol, energy change -10.2 kcal/mol  (substitution at carbon)
→ C=CO.CN=C=S.[F-]: barrier 70.8 kcal/mol, energy change 8.4 kcal/mol
→ FCCCN=C=S.[OH-]: barrier 83.0 kcal/mol, energy change 32.2 kcal/mol  (substitution at carbon)
→ C=N[C-]=S.OCCF: barrier 89.8 kcal/mol, energy change 50.6 kcal/mol  (substitution at carbon)

* * *

**CCCN=C=S.[F-]**
→ CCC/N=C(\F)[S-]: barrier 8.8 kcal/mol, energy change -7.8 kcal/mol  (addition)
→ CCCF.N#C[S-]: barrier 15.6 kcal/mol, energy change -22.0 kcal/mol  (substitution at carbon)
→ CCC1N=C1[S-].F: barrier 35.1 kcal/mol, energy change -0.5 kcal/mol
→ FCN=C=S.[CH2-]C: barrier 74.5 kcal/mol, energy change 73.5 kcal/mol  (substitution at carbon)

* * *

**FCCN=C=S.[F-]**
→ FCC/N=C(\F)[S-]: barrier 5.1 kcal/mol, energy change -13.1 kcal/mol  (addition)
→ FCCF.N#C[S-]: barrier 13.5 kcal/mol, energy change -25.7 kcal/mol  (substitution at carbon)
→ FCN=C=S.[CH2-]F: barrier 67.9 kcal/mol, energy change 62.9 kcal/mol  (substitution at carbon)